Calculated reaction path (gas phase, no zero-point energy; ±0.5 kcal/mol)

COC(C)(F)SC → C=C(OC)SC.F (loss of hydrogen fluoride)

Start (Å)
C -0.80 0.69 1.75
O -0.42 -0.27 0.76
C 0.03 0.26 -0.43
C -0.93 1.19 -1.12
F 1.19 1.00 -0.15
S 0.46 -1.10 -1.53
C 1.52 -2.04 -0.43
H -0.94 0.13 2.67
H -0.02 1.43 1.89
H -1.74 1.18 1.48
H -1.89 0.69 -1.27
H -0.52 1.49 -2.09
H -1.08 2.09 -0.52
H 2.33 -1.41 -0.06
H 1.94 -2.84 -1.02
H 0.95 -2.45 0.40

Saddle point (Å), 43.7 kcal/mol above the start
C -0.89 0.52 1.65
O -0.44 -0.44 0.66
C -0.34 -0.05 -0.56
C -0.94 1.16 -1.09
F 1.19 1.72 0.19
S 0.59 -1.02 -1.60
C 1.55 -1.96 -0.42
H -0.80 -0.01 2.59
H -0.21 1.36 1.58
H -1.93 0.78 1.46
H -1.90 1.40 -0.65
H -0.96 1.16 -2.18
H -0.10 1.84 -0.68
H 2.04 -1.25 0.25
H 2.29 -2.51 -1.00
H 0.93 -2.65 0.14

Product (Å), 11.3 kcal/mol from the start
C -1.38 0.20 1.54
O -0.69 -0.63 0.61
C -0.50 -0.12 -0.61
C -0.98 1.05 -1.07
F 1.61 1.92 0.28
S 0.46 -1.16 -1.65
C 1.74 -1.68 -0.49
H -1.37 -0.34 2.48
H -0.87 1.15 1.65
H -2.41 0.36 1.22
H -1.68 1.65 -0.50
H -0.72 1.37 -2.07
H 0.86 1.66 -0.21
H 2.30 -0.82 -0.13
H 2.40 -2.33 -1.06
H 1.31 -2.23 0.34

Changing bonds at start, saddle and product (Å; atoms numbered as listed): C3–F5 1.40, 2.46, 3.06; C4–H13 1.09, 1.16, 2.12; F5–H13 2.54, 1.56, 0.93